Calculated start, saddle point and product (gas phase, no zero-point energy; machine-learned potential, ±2 kJ/mol)

C=C1CNC(F)S1 → C=C1CN=CS1.F (loss of hydrogen fluoride)

Reactant (Å):
C -1.2 -1.9 -0.7
C -0.4 -0.9 -0.3
C -0.8 0.6 -0.2
N 0.1 1.1 0.8
C 1.4 0.6 0.7
F 2.1 1.3 -0.4
S 1.2 -1.1 0.3
H -0.9 -2.9 -0.7
H -2.2 -1.6 -1.0
H -1.8 0.7 0.1
H -0.6 1.0 -1.2
H 0.1 2.1 0.9
H 2.0 0.8 1.6

Transition state (Å), 149 kJ/mol above it:
C -1.6 -1.5 -0.8
C -0.8 -0.6 -0.4
C 0.4 -0.7 0.5
N 1.3 0.4 0.2
C 0.7 1.4 -0.4
F 1.1 2.4 1.5
S -0.8 1.1 -1.1
H -1.5 -2.5 -0.3
H -2.4 -1.4 -1.5
H 0.0 -0.5 1.6
H 0.9 -1.6 0.4
H 1.8 0.9 1.0
H 1.2 2.4 -0.6

Product (Å), at -26 kJ/mol:
C -1.8 -1.5 -0.8
C -0.9 -0.5 -0.6
C 0.2 -0.5 0.5
N 0.9 0.7 0.4
C 0.4 1.5 -0.5
F 2.9 1.4 1.9
S -1.0 1.0 -1.5
H -1.7 -2.4 -0.3
H -2.6 -1.5 -1.6
H -0.3 -0.6 1.5
H 0.9 -1.3 0.3
H 2.2 1.1 1.4
H 0.8 2.5 -0.7

Changing bonds at start, saddle and product (Å; atoms numbered as listed): N4–H12 1.01, 1.04, 1.71; C5–F6 1.40, 2.17, 3.52; F6–H12 2.50, 1.75, 0.95


CC/C=N/C1BP1 → B/P=C/N=C/CC

Reactant (Å):
C 0.4 2.4 -0.4
C 0.2 1.6 0.8
C 0.2 0.1 0.6
N -0.8 -0.6 0.8
C -0.8 -2.0 0.5
B -1.0 -2.5 -1.0
P 0.6 -3.1 -0.3
H 0.4 3.4 -0.2
H -0.4 2.2 -1.1
H 1.3 2.1 -0.9
H 1.0 1.8 1.5
H -0.7 1.8 1.4
H 1.1 -0.3 0.1
H -1.1 -2.6 1.3
H -1.6 -2.1 -2.0
H 1.2 -2.3 -1.3

Transition state (Å), 73 kJ/mol above it:
C 0.3 2.5 -0.3
C 0.4 1.5 0.9
C 0.2 0.1 0.4
N -0.7 -0.7 0.9
C -0.7 -2.0 0.5
B -0.5 -2.5 -1.1
P 0.6 -3.0 0.2
H 0.5 3.5 0.1
H -0.6 2.5 -0.8
H 1.1 2.3 -1.0
H 1.4 1.6 1.4
H -0.4 1.7 1.6
H 0.9 -0.2 -0.4
H -1.7 -2.5 0.7
H -1.5 -2.5 -1.8
H 0.5 -2.4 -1.7

Product (Å), at -8 kJ/mol:
C 0.3 2.9 0.8
C 0.5 1.5 1.4
C 0.3 0.4 0.4
N -0.6 -0.5 0.5
C -0.7 -1.6 -0.4
B -0.3 -3.7 -2.0
P 0.6 -2.6 -0.7
H 0.5 3.7 1.5
H -0.7 3.0 0.4
H 1.0 3.1 -0.1
H 1.5 1.4 1.8
H -0.2 1.4 2.2
H 0.9 0.5 -0.5
H -1.7 -1.7 -0.8
H -1.5 -3.6 -2.1
H 0.3 -4.4 -2.6

Bond lengths, start to saddle to product (Å; atoms in order): C5–B6 1.51, 1.74, 2.68; P7–H16 1.42, 2.02, 2.68; B6–H16 2.27, 1.23, 1.19


CN/C(NN)=C(\N=O)NO → C/N=C(NN)/C(=N\O)NO ([1,5] hydrogen shift)

Reactant (Å):
C -1.9 -1.3 -0.6
N -1.0 -0.2 -0.8
C 0.0 0.2 0.0
N 0.1 -0.2 1.3
N -1.0 -0.4 2.2
C 1.1 1.0 -0.5
N 1.2 1.3 -1.8
O 0.3 1.0 -2.6
N 2.1 1.3 0.4
O 3.2 0.4 0.4
H -2.7 -1.0 0.1
H -2.3 -1.6 -1.5
H -1.4 -2.2 -0.1
H -0.8 0.2 -1.7
H 0.9 0.2 1.8
H -1.7 0.2 1.9
H -1.3 -1.4 2.1
H 2.5 2.2 0.0
H 3.4 0.2 -0.5

Transition state (Å), 3 kJ/mol above it:
C -1.9 -1.3 -0.6
N -0.9 -0.2 -0.8
C 0.0 0.1 0.1
N 0.1 -0.2 1.4
N -1.0 -0.5 2.2
C 1.1 1.0 -0.5
N 1.1 1.3 -1.8
O 0.2 1.0 -2.6
N 2.1 1.4 0.4
O 3.1 0.4 0.4
H -2.7 -0.9 0.0
H -2.3 -1.5 -1.5
H -1.5 -2.1 -0.1
H -0.6 0.3 -1.8
H 0.9 0.2 1.8
H -1.7 0.1 2.0
H -1.3 -1.5 2.0
H 2.5 2.2 -0.0
H 3.4 0.2 -0.5

Product (Å), at -22 kJ/mol:
C -1.8 -1.4 -0.5
N -0.9 -0.3 -0.8
C -0.0 0.1 -0.0
N 0.2 -0.3 1.3
N -0.9 -0.4 2.2
C 1.0 1.0 -0.5
N 1.1 1.5 -1.7
O 0.1 1.2 -2.6
N 2.0 1.4 0.4
O 3.0 0.4 0.5
H -2.7 -1.0 0.1
H -2.2 -1.8 -1.4
H -1.3 -2.2 0.1
H -0.5 0.6 -2.1
H 0.9 0.1 1.7
H -1.6 0.2 1.9
H -1.4 -1.4 2.1
H 2.5 2.2 -0.1
H 3.3 0.1 -0.3

Bond lengths, start to saddle to product (Å; atoms in order): N2–H14 1.05, 1.16, 1.65; O8–H14 1.59, 1.32, 1.00